Loss of hydrogen cyanide, calculated (gas phase, no zero-point energy; products apart; closed-shell steps only)

barrier, reaction energy in kJ/mol
CNSC(C)(C)C=N → C#N.CNSC(C)C: 415 ± 3, 44 ± 2
CC[C@@](C)(Br)O[C@H](C=N)N=O → C#N.CCC(C)(Br)O/C=N/O: 116 ± 3, -30 ± 3
N=CPN → C#N.NP: 222 ± 1, 53 ± 1
C#CC(C=N)(CC)CC → C#N.C=C=C(CC)CC: 173 ± 3, 23 ± 3
CC(CN)COC#N → C#N.CC(C=O)CN: 350 ± 9, 7 ± 2
C=CC(CC1CC1)N=C → C#N.C/C=C/CC1CC1: 184 ± 3, 2 ± 3